Isomers by computed energy, kcal/mol (gas phase, no zero-point energy; best shapes found; from a machine-learned potential, ±0.4 kcal/mol)

| isomer | energy |
|---|---|
| C=C1C[C@H](O)[C@H](O)[C@@H]1O | 0.0 |
| CC1=C[C@H](O)CO[C@@H]1O | 0.6 |
| C=C1C[C@H](O)CO[C@@H]1O | 2.7 |
| CC1(CO)CC(O)=CO1 | 6.1 |
| C/C(=C\O)CC(O)C=O | 6.2 |
| C/C(=C\O)C/C(O)=C\O | 16.8 |

---

| isomer | energy |
|---|---|
| CCC1NC=C(C)N1 | 0.0 |
| CC/C=N\CC(C)=N | 5.6 |
| CC/C=N\C(C)C=N | 9.0 |